Isomers, calculated energies in kcal/mol (electronic energies, gas phase; best shapes found; ±0.6 kcal/mol)

| isomer | energy |
|---|---|
| CC[C@H]1[C@@H](Br)CSN1S | 0 |
| CC[C@H]1C[C@@H](Br)SN1S | 0 |
| CCC1C(Br)C[SH+]N1[S-] | 37 |

---

| isomer | energy |
|---|---|
| CCCC(=S)SC(C)Br | 0 |
| CCC[C@]1(S)C[C@H](Br)S1 | 7 |
| CCCC(=S)CC(S)Br | 9 |
| CC/C=C(\S)CC(S)Br | 11 |

---

| isomer | energy |
|---|---|
| CC12COC(C)(C)N1N2 | 0 |
| C=C(CO)NN=C(C)C | 2 |
| C[C@H]1COC[C@]2(C)NN12 | 12 |
| C=C(C)N1NC1(C)CO | 16 |
| C=C(C)[N-]/[NH+]=C(\C)CO | 20 |
| C=C(C)[NH+]1NC1(C)[CH-]O | 91 |

---

| isomer | energy |
|---|---|
| BNC(CC)S(C)(=O)=O | 0 |
| C[BH2-]/[NH+]=C(/C)S(C)(=O)=O | 35 |
| C[BH2-][NH+]1CC1S(C)(=O)=O | 44 |
| C=S(=O)(O)C1C[NH+]1[BH2-]C | 91 |

---

| isomer | energy |
|---|---|
| O=C1CCCC1(O)F | 0 |
| C=C(OCC)C(=O)F | 18 |
| C=C1OCCC1(O)F | 19 |
| C=C1OC[C@H](F)[C@@H]1O | 28 |
| C[C@]12OCC[C@@]1(F)O2 | 28 |

---

| isomer | energy |
|---|---|
| CC(C)(ON)OC(N)=O | 0 |
| CC(C)(ON)ONC=O | 52 |
| CC(C)(ON)OC1NO1 | 78 |